Easiest reactions found, calculated (electronic energies, gas phase; reactants and products apart; ±0.02 eV)

reactant: C/C(=C/CF)N[SiH3]
product: C=CC(C)=N.F[SiH3]
reaction energy: -0.45 eV
barrier: 0.86 eV

reactant: C/C(=C/CF)N[SiH3]
product: C=C/C(C)=N/[SiH3].F
reaction energy: 0.57 eV
barrier: 1.20 eV

reactant: C/C(=C/CF)N[SiH3]
product: CC1=CC(F)[SiH2]N1.[H][H]
reaction energy: 0.66 eV
barrier: 3.27 eV

reactant: CC1=C(F)NC1.S=C=C1CS1
product: C[C@@]1([C@]2(C=S)CS2)CN=C1F
reaction energy: -2.24 eV
barrier: 1.21 eV

reactant: N/N=C(/N)CCl
product: C=C(N)N=N.Cl
reaction energy: 0.89 eV
barrier: 1.43 eV

reactant: N/N=C(/N)CCl
product: N=C(CCl)NN
reaction energy: 0.04 eV
barrier: 2.03 eV

reactant: N/N=C(/N)CCl
product: N=N/C(N)=C/Cl.[H][H]
reaction energy: 1.95 eV
barrier: 3.02 eV